Calculated start, saddle point and product (electronic energies, gas phase; ±0.6 kcal/mol)

[SiH3]C1=CCCO1 → C/C=C\C(=O)[SiH3]

Start (Å)
Si -1.9 -1.4 0.3
C -0.4 -0.3 0.1
C -0.3 0.9 -0.3
C 1.1 1.4 -0.2
C 1.8 0.0 0.0
O 0.8 -0.9 0.5
H -1.8 -2.7 -0.4
H -3.1 -0.6 -0.2
H -2.1 -1.7 1.8
H -1.1 1.5 -0.7
H 1.5 1.9 -1.1
H 1.2 2.0 0.6
H 2.6 0.0 0.8
H 2.2 -0.4 -0.9

Saddle point (Å), 68.0 kcal/mol above the start
Si -2.2 -1.1 0.2
C -0.7 -0.1 -0.1
C 0.4 -0.1 0.8
C 1.6 0.2 0.2
C 1.6 1.2 -0.8
O -0.6 0.5 -1.2
H -3.4 -0.3 0.0
H -2.2 -1.6 1.6
H -2.2 -2.2 -0.8
H 0.3 -0.7 1.7
H 2.2 1.3 0.5
H 2.5 -0.5 0.2
H 0.9 2.0 -0.8
H 2.3 1.2 -1.6

Product (Å), 4.8 kcal/mol from the start
Si -2.4 -1.1 0.2
C -0.8 -0.2 -0.3
C 0.5 -0.5 0.4
C 1.6 0.2 0.3
C 1.9 1.4 -0.5
O -0.8 0.5 -1.3
H -3.5 -0.2 0.1
H -2.3 -1.6 1.7
H -2.6 -2.3 -0.6
H 0.5 -1.4 1.1
H 2.5 2.2 0.1
H 2.4 -0.1 0.9
H 0.9 1.9 -0.8
H 2.4 1.2 -1.4

Bond lengths, start to saddle to product (Å; atoms in order): C4–H11 1.09, 1.23, 2.13; C5–O6 1.45, 2.34, 2.97; C5–H11 2.18, 1.46, 1.09


C=C=C(C)SC1=CC(N)CB1 → C=C=C(C)SC1=CC2C[BH-]1[NH2+]2 (ring closure (ring of 4))

Start (Å)
C -1.7 3.6 -1.6
C -1.4 2.4 -1.7
C -1.1 1.1 -1.7
C -2.2 0.0 -1.9
S 0.6 0.6 -1.7
C 0.7 -0.3 -0.2
C 1.8 -1.0 0.1
C 1.7 -1.7 1.4
N 3.0 -1.4 2.2
C 0.5 -1.1 2.1
B -0.3 -0.3 1.0
H -1.7 4.3 -2.5
H -1.9 4.1 -0.6
H -2.1 -0.7 -1.2
H -3.2 0.4 -1.9
H -2.0 -0.5 -2.9
H 2.6 -1.2 -0.6
H 1.6 -2.8 1.3
H 3.7 -1.9 1.7
H 2.9 -1.9 3.1
H -0.1 -1.8 2.7
H 0.8 -0.4 2.8
H -1.3 0.2 1.1

Saddle point (Å), 10.2 kcal/mol above the start
C -1.3 3.6 -1.6
C -1.1 2.4 -1.6
C -1.0 1.0 -1.6
C -2.2 0.1 -1.5
S 0.6 0.4 -1.8
C 0.8 -0.5 -0.3
C 1.7 -1.5 -0.2
C 1.7 -1.9 1.3
N 2.1 -0.6 2.0
C 0.2 -1.8 1.7
B 0.2 -0.3 1.1
H -1.4 4.2 -2.6
H -1.3 4.2 -0.7
H -2.0 -0.6 -0.6
H -3.1 0.6 -1.4
H -2.2 -0.6 -2.4
H 2.4 -2.0 -0.9
H 2.3 -2.8 1.6
H 3.0 -0.2 1.6
H 2.2 -0.7 3.0
H -0.4 -2.5 1.3
H 0.1 -1.8 2.8
H -0.4 0.7 1.5

Product (Å), 6.3 kcal/mol from the start
C -1.0 3.7 -1.7
C -1.0 2.4 -1.6
C -0.9 1.1 -1.5
C -2.1 0.3 -1.2
S 0.6 0.3 -1.8
C 0.9 -0.6 -0.4
C 1.7 -1.6 -0.2
C 1.7 -2.0 1.2
N 1.8 -0.6 1.9
C 0.1 -2.0 1.6
B 0.3 -0.4 1.1
H -1.2 4.2 -2.7
H -0.9 4.4 -0.9
H -1.9 -0.3 -0.3
H -3.0 0.9 -1.0
H -2.3 -0.4 -2.0
H 2.4 -2.1 -1.0
H 2.3 -2.7 1.6
H 2.6 -0.1 1.6
H 1.8 -0.7 2.9
H -0.4 -2.7 0.9
H -0.0 -2.2 2.6
H -0.4 0.5 1.5

Changing bonds at start, saddle and product (Å; atoms numbered as listed): N9–B11 3.61, 2.17, 1.70